Calculated reactions, lowest barriers found (gas phase, no zero-point energy; products in contact)

reaction, barrier, reaction energy (kcal/mol)
C=C[C@H]1O[C@H]1OCl>>C=C/C=[O+]/C=O.[Cl-]  23.0 ± 2.1  +0.5 ± 2.1
C=C[C@H]1O[C@H]1OCl>>C=CC(C=O)OCl  45.9 ± 2.1  -15.6 ± 0.5
C=C[C@H]1O[C@H]1OCl>>O=C/C=C\COCl  54.8 ± 0.5  -18.3 ± 0.5